Calculated reactions, lowest barriers found (gas phase, electronic energies; relative to separate molecules; products in contact)

reaction, reaction energy, barrier (kcal/mol)
BC.N=C=NCc1ccccc1 -> CBC1C=CCC=C1CN=C=N | 0.2 ± 0.9 | 38.5 ± 0.9
BC.N=C=NCc1ccccc1 -> CBC1(CN=C=N)C=CCC=C1 | 0.8 ± 0.9 | 40.1 ± 0.9
C=P(C)(C)C.COCCN=C=N -> COCCN1[C]NP(C)(C)(C)C1 | -5.8 ± 0.9 | 32.4 ± 0.8
CN=C=N.O=[N+]([O-])O -> CNC(=N)O[N+](=O)[O-] | -15.5 ± 0.6 | 6.5 ± 0.6
CN=C=N.O=[N+]([O-])O -> CN1ON(O)OC1=N | 20.6 ± 0.6 | 48.0 ± 0.6
CN=C=N.O=[N+]([O-])O -> C/N=C1/NON(O)O1 | 24.6 ± 0.6 | 52.2 ± 0.6
CN=C=N.O=[N+]([O-])O -> C[N+]#CNO.O=N[O-] | 59.6 ± 2.1 | 63.2 ± 2.1